Calculated reactions, lowest barriers found (electronic energies, gas phase; products apart; ±0.6 kcal/mol)

CCN(CN)C(=O)Cl
1. C=N.CC/N=C(/O)Cl; energy change +37.0 kcal/mol   Ea = 40.5 kcal/mol
2. C=N.CC/N=C(\O)Cl; energy change +42.5 kcal/mol   Ea = 53.8 kcal/mol
3. C=C.NC/N=C(/O)Cl; energy change +39.6 kcal/mol   Ea = 63.5 kcal/mol  (loss of ethylene)
4. CCN1CNC1(O)Cl; energy change +28.2 kcal/mol   Ea = 70.0 kcal/mol
5. C=C.NCNC(=O)Cl; energy change +20.6 kcal/mol   Ea = 85.8 kcal/mol  (loss of ethylene)